Computed reactions and their energies (electronic energies, gas phase; products apart; closed-shell steps only; ±0.03 eV)

From CC1(C)C[BH2-][NH2+]C1O
* CC(C)(C=O)CBN.[H][H], reaction energy 0.23 eV  (loss of hydrogen)
* CC(C)(C=O)C[BH2-][NH3+], reaction energy 0.16 eV
* CC(C)C[BH2-]/[NH+]=C\O, reaction energy 0.29 eV

---

From CSCC(=S)C1C=CC1
* C=C/C=C/C(=S)CSC, reaction energy -0.70 eV  (ring opening)
* C=C(S)C1C=CC1.C=S, reaction energy 1.27 eV
* C[S+]1C=C([S-])C2CCC21, reaction energy 0.20 eV
* CSC[C@H]1S[C@@H]2C=C[C@@H]21, reaction energy 0.02 eV

---

From CSCC1NCCC1(C)C
* CSCC1[NH2+]C[CH-]C1(C)C, reaction energy 3.08 eV  (hydrogen shift)
* CS/C=C/NCCC(C)C, reaction energy 0.56 eV
* CSC/C=N/CCC(C)C, reaction energy 0.40 eV
* C=C(C)CCNCCSC, reaction energy 0.87 eV
* C=NC(CSC)C(C)(C)C, reaction energy 0.69 eV

---

From CC1N=C(Cl)CCN1
* C=C(Cl)/N=C/C.C=N, reaction energy 1.76 eV  (retro-[4+2] cycloaddition)
* CC1[N-]C(Cl)=CC[NH2+]1, reaction energy 1.69 eV  (hydrogen shift)
* C=NC(C)NC(=C)Cl, reaction energy 1.06 eV